Calculated reaction energies (electronic energies, gas phase; reactants and products apart; ±2 kJ/mol)

BO.CC(Cl)Br

| product | reaction energy (kJ/mol) |
|---|---|
| C=CBr.[OH2+][BH2-]Cl | 73 |
| CC(Cl)(Br)BO.[H][H] | -3 |
| OBCC(Cl)Br.[H][H] | 12 |
| [OH2+][BH2-]CC(Cl)Br | 64 |


[C-]#[N+]CNC(C)=O

| product | reaction energy (kJ/mol) |
|---|---|
| CC(=O)NCC#N | -86 |
| C=N.CC(=O)C#N | 86 |
| C=N[C]OC(C)=N | 184 |
| CC(=O)N1C=NC1 | 39 |
| C=N[C]NC(C)=O | 99 |


C=COC.CC(Cl)S(C)(=O)=O

| product | reaction energy (kJ/mol) |
|---|---|
| COC(C)OS(C)(=O)=C(C)Cl | 117 |